Loss of methylamine: 4 computed examples (electronic energies, gas phase; products apart; closed-shell steps only)

(barrier, reaction energy; kcal/mol)
CNSC(N)F → CN.NC(F)=S: 59.9 ± 0.4, -2.4 ± 0.4
CCC(CC)NNC → CCC(=N)CC.CN: 66.6 ± 2.1, -11.9 ± 0.6
CNSC=C=S → CN.S=C=C=S: 43.1 ± 0.5, 21.4 ± 2.0
CNC(O)(CN)C(C)=O → CC(=O)C(=O)CN.CN: 37.3 ± 0.6, 18.0 ± 0.6